Calculated reaction path (electronic energies, gas phase; from a machine-learned potential, ±0.7 kcal/mol)

C=C(Cl)[C@@H](N)N[C@H](C)N → C/C(Cl)=C\N.CC(=N)N

Start (Å)
C -0.28 0.25 2.63
C -1.05 -0.08 1.59
Cl -2.05 -1.51 1.67
C -1.17 0.63 0.26
N -0.45 1.89 0.33
N -0.68 -0.14 -0.87
C 0.67 -0.75 -0.75
C 1.72 0.19 -1.32
N 0.74 -2.01 -1.45
H -0.27 -0.34 3.53
H 0.35 1.12 2.55
H -2.24 0.76 0.08
H -0.91 2.53 0.96
H -0.46 2.30 -0.60
H -1.34 -0.89 -1.04
H 0.90 -0.95 0.30
H 1.51 0.38 -2.37
H 1.71 1.14 -0.79
H 2.70 -0.26 -1.23
H 0.51 -1.89 -2.43
H 0.10 -2.69 -1.05

Saddle point (Å), 43 kcal/mol above the start
C 0.18 -0.19 1.88
C -1.19 0.05 1.54
Cl -2.24 -1.36 1.70
C -1.38 0.71 0.23
N -0.71 2.00 0.19
N -0.74 -0.18 -0.83
C 0.55 -0.63 -0.78
C 1.67 0.30 -1.10
N 0.78 -1.98 -1.10
H 0.35 -0.92 2.66
H 0.75 0.72 2.04
H -2.43 0.73 -0.05
H -1.05 2.56 0.96
H -0.94 2.48 -0.67
H -1.39 -0.94 -0.97
H 0.67 -0.62 0.88
H 1.77 0.42 -2.19
H 1.48 1.28 -0.67
H 2.61 -0.10 -0.72
H 1.29 -2.12 -1.96
H -0.02 -2.58 -1.03

Product (Å), -8 kcal/mol from the start
C 0.12 0.87 3.67
C -0.00 -0.12 2.56
Cl -0.00 -1.78 3.10
C -0.12 0.12 1.26
N -0.09 1.37 0.65
N -1.14 0.31 -2.01
C -0.25 -0.54 -2.36
C 1.20 -0.16 -2.34
N -0.49 -1.84 -2.71
H -0.73 0.80 4.34
H 0.18 1.88 3.27
H -0.19 -0.71 0.57
H -0.37 2.14 1.22
H -0.54 1.37 -0.26
H -2.08 -0.09 -2.07
H 1.02 0.69 4.25
H 1.63 -0.26 -3.34
H 1.31 0.86 -2.00
H 1.76 -0.80 -1.68
H 0.23 -2.35 -3.18
H -1.43 -2.11 -2.94

Bond lengths, start to saddle to product (Å; atoms in order): C4–N6 1.46, 1.52, 3.42; C7–H16 1.09, 1.67, 6.85; C1–H16 2.87, 1.19, 1.09


C[Si](C)(C)c1cccnc1CCl → C[Si](C)(C)C1=CC=CN/C1=C/Cl (hydrogen shift)

Start (Å)
C 0.40 1.57 1.14
C 1.54 2.24 1.56
C 2.76 1.82 1.06
N 2.89 0.80 0.21
C 1.78 0.16 -0.17
C 0.48 0.49 0.26
C 2.05 -0.97 -1.14
Cl 1.80 -2.57 -0.36
Si -1.15 -0.38 -0.18
C -1.17 -1.12 -1.89
C -2.49 0.92 -0.11
C -1.52 -1.68 1.10
H -0.57 1.89 1.51
H 1.48 3.08 2.24
H 3.68 2.32 1.34
H 1.38 -0.94 -1.99
H 3.08 -0.93 -1.45
H -0.56 -2.01 -1.97
H -2.20 -1.41 -2.12
H -0.86 -0.40 -2.65
H -2.67 1.28 0.91
H -2.25 1.79 -0.73
H -3.43 0.50 -0.47
H -0.80 -2.50 1.05
H -1.48 -1.26 2.11
H -2.52 -2.09 0.95

Saddle point (Å), 65 kcal/mol above the start
C 0.43 1.65 0.90
C 1.60 2.39 1.10
C 2.80 1.85 0.70
N 2.80 0.62 0.16
C 1.67 -0.07 -0.15
C 0.41 0.40 0.27
C 2.22 -1.18 -0.96
Cl 1.48 -2.78 -0.69
Si -1.25 -0.45 -0.08
C -1.34 -0.93 -1.87
C -2.58 0.82 0.27
C -1.51 -1.88 1.08
H -0.51 2.09 1.22
H 1.57 3.35 1.58
H 3.75 2.33 0.84
H 2.16 -0.95 -2.02
H 3.42 -0.26 -0.37
H -0.57 -1.65 -2.14
H -2.31 -1.39 -2.08
H -1.24 -0.05 -2.52
H -2.61 1.11 1.32
H -2.47 1.72 -0.34
H -3.55 0.38 0.03
H -0.76 -2.66 0.93
H -1.46 -1.55 2.12
H -2.49 -2.32 0.91

Product (Å), 26 kcal/mol from the start
C 0.44 1.55 0.82
C 1.59 2.38 1.00
C 2.74 1.98 0.42
N 2.79 0.81 -0.26
C 1.77 -0.16 -0.26
C 0.46 0.33 0.20
C 2.15 -1.39 -0.67
Cl 1.14 -2.78 -0.82
Si -1.23 -0.48 -0.06
C -1.50 -0.87 -1.87
C -2.54 0.78 0.40
C -1.55 -1.93 1.08
H -0.51 1.93 1.17
H 1.53 3.32 1.52
H 3.65 2.57 0.41
H 3.18 -1.59 -0.93
H 3.67 0.53 -0.66
H -0.79 -1.58 -2.27
H -2.51 -1.28 -2.00
H -1.45 0.05 -2.45
H -2.52 1.04 1.46
H -2.45 1.71 -0.18
H -3.51 0.35 0.19
H -0.85 -2.75 0.96
H -1.51 -1.59 2.11
H -2.56 -2.31 0.90

Bond lengths, start to saddle to product (Å; atoms in order): C7–H17 1.08, 1.63, 2.45; N4–H17 2.40, 1.20, 1.00